Calculated reaction path (electronic energies, gas phase; ±2 kcal/mol)

CCN(CC=S)P(C)CC → C=C[S-].CC[N+]#P(C)CC (dissociation)

Start (Å)
C 2.40 1.71 -0.16
C 1.46 1.15 0.90
N 0.25 0.50 0.38
C -0.73 1.45 -0.12
C -1.87 1.58 0.85
S -3.43 1.75 0.45
P 0.49 -0.89 -0.66
C 1.56 -1.88 0.44
C -1.08 -1.80 -0.36
C -2.21 -1.49 -1.34
H 3.24 2.22 0.31
H 2.79 0.92 -0.80
H 1.89 2.43 -0.80
H 1.13 1.94 1.57
H 2.00 0.43 1.52
H -1.12 1.17 -1.10
H -0.29 2.44 -0.24
H -1.57 1.54 1.90
H 1.61 -2.89 0.03
H 2.57 -1.48 0.47
H 1.16 -1.92 1.46
H -0.81 -2.86 -0.45
H -1.39 -1.63 0.67
H -3.04 -2.17 -1.20
H -1.86 -1.60 -2.37
H -2.59 -0.48 -1.22

Saddle point (Å), 52.1 kcal/mol above the start
C 2.51 1.36 0.06
C 1.59 0.86 1.18
N 0.33 0.29 0.75
C -0.97 2.25 -0.13
C -2.03 2.27 0.74
S -3.46 1.45 0.46
P 0.34 -0.84 -0.45
C 1.57 -2.11 0.05
C -1.28 -1.69 -0.25
C -2.15 -1.59 -1.50
H 3.40 1.83 0.48
H 2.83 0.55 -0.59
H 1.99 2.09 -0.56
H 1.37 1.68 1.86
H 2.13 0.10 1.76
H -1.05 1.76 -1.09
H -0.09 2.85 0.06
H -1.92 2.80 1.67
H 1.50 -2.95 -0.63
H 2.58 -1.70 0.01
H 1.36 -2.45 1.07
H -1.09 -2.73 0.01
H -1.77 -1.21 0.60
H -3.09 -2.13 -1.36
H -1.65 -2.01 -2.37
H -2.40 -0.55 -1.71

Product (Å), +46.3 kcal/mol from the start
C 2.62 1.66 -0.87
C 2.03 0.67 0.12
N 0.77 0.14 -0.35
C -1.30 2.20 1.25
C -2.33 1.89 2.08
S -2.97 0.32 2.19
P 0.60 -1.41 -0.75
C 1.22 -2.54 0.55
C -1.20 -1.72 -0.76
C -1.95 -0.81 -1.72
H 3.53 2.10 -0.47
H 2.85 1.15 -1.81
H 1.91 2.45 -1.08
H 1.82 1.19 1.06
H 2.77 -0.10 0.36
H -0.83 1.46 0.62
H -0.93 3.22 1.21
H -2.77 2.66 2.69
H 1.05 -3.57 0.24
H 2.29 -2.39 0.70
H 0.69 -2.36 1.49
H -1.34 -2.77 -1.01
H -1.56 -1.57 0.26
H -3.02 -0.99 -1.66
H -1.63 -0.98 -2.75
H -1.76 0.24 -1.49

Changing bonds at start, saddle and product (Å; atoms numbered as listed): N3–C4 1.46, 2.51, 3.33


C[C@H]1N=C2N[C@@H](CC[C@@H]2O)O1 → C/C=N/C(=N)C(O)CCC=O

Start (Å)
C 2.89 0.93 -0.22
C 1.61 0.71 0.54
N 0.47 1.31 -0.14
C -0.61 0.92 0.41
N -0.55 0.15 1.58
C 0.12 -1.08 1.10
C -0.81 -1.74 0.07
C -1.40 -0.77 -0.98
C -1.79 0.66 -0.47
O -1.93 1.56 -1.53
O 1.37 -0.71 0.57
H 3.10 2.00 -0.27
H 2.78 0.55 -1.23
H 3.71 0.42 0.28
H 1.67 1.08 1.57
H -1.48 -0.09 1.91
H 0.28 -1.75 1.95
H -1.62 -2.20 0.64
H -0.29 -2.54 -0.44
H -2.27 -1.22 -1.46
H -0.65 -0.57 -1.75
H -2.73 0.65 0.09
H -1.03 1.83 -1.75

Saddle point (Å), 27.3 kcal/mol above the start
C 2.87 1.19 -0.25
C 1.57 1.03 0.45
N 0.45 1.34 -0.18
C -0.65 0.89 0.45
N -0.58 0.29 1.62
C 0.29 -1.30 1.01
C -0.88 -1.82 0.15
C -1.33 -0.87 -0.96
C -1.77 0.55 -0.49
O -1.90 1.43 -1.56
O 1.37 -0.95 0.44
H 3.22 2.21 -0.09
H 2.75 1.03 -1.32
H 3.61 0.51 0.15
H 1.58 0.98 1.53
H -1.50 -0.05 1.89
H 0.35 -1.74 2.01
H -1.71 -2.07 0.81
H -0.54 -2.76 -0.30
H -2.15 -1.31 -1.53
H -0.50 -0.71 -1.65
H -2.73 0.50 0.03
H -1.00 1.71 -1.78

Product (Å), +1.7 kcal/mol from the start
C 2.82 1.97 -0.33
C 1.60 1.40 0.29
N 0.45 1.47 -0.27
C -0.64 0.91 0.42
N -0.77 1.03 1.68
C 0.31 -2.10 0.99
C -1.01 -2.12 0.28
C -1.12 -1.17 -0.90
C -1.61 0.23 -0.52
O -1.81 1.01 -1.67
O 1.32 -1.60 0.56
H 3.26 2.70 0.35
H 2.58 2.44 -1.28
H 3.55 1.18 -0.48
H 1.70 0.89 1.26
H -1.65 0.62 1.99
H 0.34 -2.63 1.96
H -1.79 -1.94 1.03
H -1.16 -3.16 -0.03
H -1.83 -1.56 -1.63
H -0.15 -1.09 -1.40
H -2.57 0.14 -0.01
H -0.97 1.45 -1.85

Bond lengths, start to saddle to product (Å; atoms in order): C2–O11 1.45, 1.98, 3.02; N5–C6 1.48, 1.91, 3.39


CC(C)C(N)C#CN=S → CC(C)/C(C#[N+][S-])=C/N ([1,2] shift of a group)

Start (Å)
C 0.80 2.05 -0.48
C 0.04 0.74 -0.57
C -1.32 0.85 0.12
C 0.89 -0.42 0.00
N 1.22 -0.35 1.42
C 0.21 -1.69 -0.27
C -0.41 -2.72 -0.46
N -1.03 -3.83 -0.82
S -1.89 -4.63 0.26
H 0.24 2.86 -0.95
H 1.77 1.99 -0.97
H 0.97 2.34 0.56
H -0.12 0.51 -1.62
H -1.91 1.64 -0.34
H -1.88 -0.08 0.05
H -1.20 1.10 1.17
H 1.83 -0.42 -0.55
H 1.67 0.53 1.63
H 0.38 -0.41 1.99

Saddle point (Å), 27.2 kcal/mol above the start
C 0.76 1.77 -1.05
C -0.05 0.56 -0.65
C -1.15 0.82 0.36
C 1.22 -0.45 0.28
N 1.06 -0.60 1.64
C 0.73 -1.33 -0.70
C -0.31 -2.17 -0.35
N -1.23 -2.90 -0.26
S -2.48 -3.87 -0.07
H 0.11 2.49 -1.55
H 1.56 1.50 -1.74
H 1.20 2.26 -0.18
H -0.48 0.12 -1.55
H -1.88 1.49 -0.09
H -1.67 -0.10 0.63
H -0.77 1.29 1.26
H 2.11 0.12 0.04
H 1.28 0.20 2.22
H 0.23 -1.10 1.95

Product (Å), -46.6 kcal/mol from the start
C 0.73 1.62 -1.18
C -0.31 0.55 -0.90
C -1.61 1.18 -0.42
C 1.37 -0.45 0.74
N 1.83 -1.41 1.60
C 0.18 -0.49 0.09
C -0.68 -1.57 0.37
N -1.36 -2.48 0.65
S -2.31 -3.73 1.03
H 0.35 2.32 -1.92
H 1.66 1.20 -1.57
H 0.96 2.19 -0.28
H -0.51 0.02 -1.84
H -2.01 1.87 -1.17
H -2.37 0.42 -0.23
H -1.45 1.73 0.50
H 2.05 0.37 0.55
H 2.56 -1.15 2.23
H 1.18 -2.09 1.95

Bond lengths, start to saddle to product (Å; atoms in order): C2–C4 1.55, 1.88, 2.55; C2–C6 2.46, 2.04, 1.52